Isomers by computed energy, kcal/mol (gas phase, electronic energies; best shapes found; ±0.5 kcal/mol)

CC(N)(Br)C#N  0
CC1(Br)N=C1N  26
CC1(Br)NC1=N  34

CCOC1(P)CCC(F)=C1F  0
C=C(F)C(F)CC(=P)OCC  2
CCOC(=P)C/C(F)=C(\C)F  3
C=C(F)C(C)(F)C(=P)OCC  3
C=C(F)[C@@]1(F)C[C@]1(P)OCC  22

C/C(O)=N\CO/C=C\O  0
C[C@H]1O[C@H](O)[C@@H]2OCN12  9
C[C@@H](O)N1CO[C@H]1C=O  14
CC(O)N1CO/C1=C/O  20

C#CC1CCC1=O  0
O=C1C=C=CCC1  1
C#C[C@@H]1C[C@H]1C=O  5
C#CC1=C(O)CC1  7
C#CC1CC=C1O  14
C1=COC2CCC=12  45

CCC1=CCC(C)(C)C[SiH2]1  0
CC/C=C1\CC(C)(C)C[SiH2]1  5
CCC1=C([SiH3])CC(C)(C)C1  7
CCC#CCC(C)(C)C[SiH3]  37
CCC#CC(C)(C)CC[SiH3]  37
CC(C)(C[SiH3])CC=C1CC1  46

O=CCC1CCC1=O  0
O=C1CC/C1=C/CO  10
O=C1CC[C@@H]1[C@@H]1CO1  23
O=C=CCCC1CO1  25
OC1=CC[C@@H]1[C@@H]1CO1  37

C=CN(C=O)CBr  0
BrC1CC=NCO1  5
C=C/N=C/OCBr  19
C=CN1COC1Br  34

C=N[C@@H](O)S[C@H](C)CO  0
C[C@@H]1CON(C)[C@@H](O)S1  22
CNOCC(C)S[C]O  67

O=C1CCC(F)C1  0
C=CCCC(=O)F  5
O=C1CCCC1F  6
O=C1CCC1CF  23
O=CCC/C=C/F  26
O=CC1(CF)CC1  28
O=C[C@@H]1C[C@H]1CF  29
O=C[C@@H]1C[C@@H]1CF  29
OC1=C(CF)CC1  35
OC1=CCC1CF  38

O=C1CCC(Cl)C1  0
O=C1CCCC1Cl  3
O=C1CCC1CCl  21
O=CCC/C=C\Cl  24
O=CCC/C=C/Cl  25
O=CC1(CCl)CC1  27
O=C[C@@H]1C[C@H]1CCl  27
OC1=CCC1CCl  34